Calculated relative energies of isomers, kJ/mol (gas phase, electronic energies; best shapes found)

isomer,energy
FC1=C(Br)CCC1,0
C=C/C(F)=C(\C)Br,54 ± 2
C=C(Br)/C(F)=C\C,68 ± 2
C=C1CCC1(F)Br,80 ± 2
C=CC(F)C(=C)Br,82 ± 2
C=C(Br)C1(F)CC1,105 ± 2

isomer,energy
C/C=N/[Si@H](C)[C@@H](C)[SiH3],0
C/C=N/[SiH2]C(C)[SiH2]C,6 ± 2
C/C=[NH+]/[SiH2]C(C)[SiH-]C,218 ± 9

isomer,energy
C=CC(=C)CC(=O)O,0
O=C(O)CC1=CCC1,39 ± 1
O=C1C[C@H]2CC[C@@H]2O1,102 ± 1
OC(O)=CC1=CCC1,126 ± 1
O[C@H]1CC2=CC[C@@H]2O1,169 ± 1
OC1(O)CC2=CCC21,265 ± 1

isomer,energy
CCC(C)/C(C)=C(/N)CBr,0
C[C@H]1CC[C@@]1(C)[C@H](N)CBr,39 ± 3
CC[C@H](C)[C@@]1(C)N[C@@H]1CBr,66 ± 3
CCC(C)/C(C)=C(/[NH3+])[CH-]Br,254 ± 3

isomer,energy
C#CC(C)NC,0
C=C1C(C)N1C,7 ± 2
CC1[C-]=C[NH+]1C,220 ± 2

isomer,energy
CC(CNC=O)C(=O)S,0
CC(CN)C(=O)SC=O,57 ± 3
C[C@H]1CN[C@]1(O)SC=O,120 ± 3